Isomers, calculated energies in kcal/mol (gas phase, electronic energies; best shapes found)

CO[C@H]1O[C@]1(N)C(C)C  0.0
C/C=C(\NC)C(O)OC  1.0 ± 0.6
CCC(=N)C(OC)OC  1.6 ± 0.6
C/C=C(\N)C(OC)OC  1.8 ± 0.6
C/C=C(\[NH3+])[C-](OC)OC  73.0 ± 0.6

BOC1=CCNS1  0.0
BC1CNSC1=O  11.5 ± 0.5
BC(=C=O)CNS  21.5 ± 0.5
[BH3-]C1C=[NH+]SC1=O  23.8 ± 0.5
BC1=C([O-])S[NH2+]C1  28.1 ± 0.5

CCC(=S)C(O)CF  0.0
CCC(=S)C(F)CO  2.0 ± 0.6
C/C=C(\S)C(O)CF  3.8 ± 0.6
OC(CF)C1(S)CC1  10.2 ± 0.6
CC[C@]1(S)O[C@H]1CF  15.7 ± 0.6

CC(C#N)(C=O)C(=O)Cl  0.0
N=C1COC(Cl)=C1C=O  8.6 ± 0.6
CN=C=C(C=O)C(=O)Cl  13.4 ± 0.6
CO/C(Cl)=C(\C#N)C=O  20.0 ± 0.6
COC(Cl)C(=C=O)C#N  21.5 ± 0.6

C=C1CCCC(C)(C)S1  0.0
CC(=S)CCC=C(C)C  16.4 ± 0.6
C=C(C)CCCC(C)=S  17.0 ± 0.6
C=C(C)CCCC(=C)S  22.0 ± 0.6
C[C@]12CCC[C@@H](CC1)S2  74.6 ± 0.6
C=C1[CH-]CCC(C)(C)[SH+]1  75.3 ± 0.6

CC1NC(=O)NO1  0.0
C=CNC(=O)NO  10.3 ± 0.5
CC1NC(O)=NO1  11.8 ± 0.5

NC1(N=C=O)CC(=S)OC1=O  0.0
N#COC1(N)CC(=S)OC1=O  23.8 ± 0.8
N#COC(N)(C=C=S)C(=O)O  40.0 ± 0.8
NC1=C(ON=C=O)OC(=S)C1  76.1 ± 0.8

CCC(=N)CC#CC1=NOC1  0.0
C=C=C=C1CON1C(=N)CC  16.0 ± 0.8
CCC(=N)C=C=C=C1CON1  18.1 ± 0.8

C=C(N)CCC(=C)C#N  0.0
C=C1CCC(=C)C1=NN  18.5 ± 0.6
C=C1CCC(C)=C1N=N  21.9 ± 0.6

C=C1CC(CC)=C1C(N)=O  0.0
C=C1CC(C)=C1C(=N)OC  21.2 ± 0.7
C=C1CC(=C)C1=C(N)OC  34.3 ± 0.7
C=[O+][C-](N)C1=C(C)CC1=C  80.8 ± 2.1
C=C1CC(=C)C1=C([NH-])[OH+]C  84.5 ± 0.7